Computed activation energies (electronic energies, gas phase; machine-learned potential, ±0.8 kcal/mol)

reaction, barrier (kcal/mol)
C=C1NS[C@H](COC)[C@H](N)O1>>COCC(C=N)SNC(C)=O,32.6
C=C1NS[C@H](COC)[C@H](N)O1>>C=C(O)NSC(C=N)COC,44.4
C=C1NS[C@H](COC)[C@H](N)O1>>COCC(=S)C(N)OC(C)=N,51.2